Substituent effects on [R]C=CO[Si](C)(C)C, computed (electronic energies, gas phase; products apart; closed-shell steps only; lowest routes found; from a machine-learned potential, ±3 kJ/mol)

R = vinyl: C=C/C=C/O[Si](C)(C)C → C=CC=C=O.C[SiH](C)C

| R | barrier (kJ/mol) | reaction energy (kJ/mol) |
|---|---|---|
| carbamoyl | 278 | +200 |
| mercapto | 284 | +198 |
| dihydroxyboryl | 284 | +171 |
| formyl | 287 | +198 |
| methylthio | 288 | +199 |
| dimethylphosphino | 291 | +185 |
| bromo | 294 | +220 |
| trifluoromethoxy | 297 | +253 |
| vinyl | 299 | +205 |
| chloromethyl | 299 | +205 |
| hydroxy | 299 | +246 |
| trimethylsilyl | 304 | +168 |
| aminomethyl | 305 | +199 |
| amino | 310 | +219 |
| dimethylamino | 328 | +228 |